Computed reactions and their energies (electronic energies, gas phase; relative to separate molecules; products apart, ions in contact; closed-shell steps only; machine-learned potential)

reactant: C#CCCCl.C=CC(=C)C
product: C=C(C)C(C)C=C=CCCl
reaction energy: -22.9 ± 0.7 kcal/mol

reactant: C#CCCCl.C=CC(=C)C
product: C=CC(C)(C)C=C=CCCl
reaction energy: -21.3 ± 0.7 kcal/mol

reactant: C#CCCCl.C=CC(=C)C
product: C=C=C(C)CC(=C)CCCl
reaction energy: -22.8 ± 0.7 kcal/mol

---

reactant: CC([NH3+])O
product: CC=O.[NH4+]
reaction energy: -3.6 ± 0.3 kcal/mol

reactant: CC([NH3+])O
product: CC=[NH2+].O
reaction energy: -0.9 ± 0.3 kcal/mol

reactant: CC([NH3+])O
product: [NH3+]CCO
reaction energy: 0.8 ± 0.3 kcal/mol

reactant: CC([NH3+])O
product: CC(=[NH2+])O.[H][H]
reaction energy: 13.8 ± 0.3 kcal/mol

reactant: CC([NH3+])O
product: C=C[NH3+].O
reaction energy: 5.6 ± 0.3 kcal/mol

reactant: CC([NH3+])O
product: CC([NH3+])=O.[H][H]
reaction energy: 29.3 ± 0.3 kcal/mol

---

reactant: CSS/C=C\O.N=C(Cl)C1CN1
product: CSS[C@@H](C=O)[C@](N)(Cl)[C@H]1CN1
reaction energy: -21.2 ± 0.8 kcal/mol

reactant: CSS/C=C\O.N=C(Cl)C1CN1
product: CSSC[C@@H](O)N1C[C@H]1C(=N)Cl
reaction energy: -17.8 ± 0.9 kcal/mol

reactant: CSS/C=C\O.N=C(Cl)C1CN1
product: CSSCC(O)N/C(Cl)=C1/CN1
reaction energy: 2.9 ± 0.9 kcal/mol

---

reactant: CC(=O)C(CCN)C1CNC1
product: C=C(O)C(CCN)C1CNC1
reaction energy: 11.9 ± 0.8 kcal/mol

reactant: CC(=O)C(CCN)C1CNC1
product: C/C(O)=C(\CCN)C1CNC1
reaction energy: 5.7 ± 0.8 kcal/mol

reactant: CC(=O)C(CCN)C1CNC1
product: CC=O.NC/C=C/C1CNC1
reaction energy: 28.5 ± 0.8 kcal/mol

reactant: CC(=O)C(CCN)C1CNC1
product: C.NCCC(=C=O)C1CNC1
reaction energy: 25.8 ± 0.8 kcal/mol

---

reactant: C=NC(=C)C(C)=O
product: CC(=O)C1=NCC1
reaction energy: 2.3 ± 0.5 kcal/mol

reactant: C=NC(=C)C(C)=O
product: C=[NH+]C(=C)C(=C)[O-]
reaction energy: 52.5 ± 2.1 kcal/mol

reactant: C=NC(=C)C(C)=O
product: C=NC(=C)C(=C)O
reaction energy: 10.1 ± 0.5 kcal/mol

reactant: C=NC(=C)C(C)=O
product: C=C=NC.C=C=O
reaction energy: 33.9 ± 0.5 kcal/mol

---

reactant: CCl.O=[N+]([O-])O
product: ON(O)OCCl
reaction energy: 3.8 ± 0.5 kcal/mol

reactant: CCl.O=[N+]([O-])O
product: CO[N+](=O)[O-].Cl
reaction energy: 2.1 ± 0.4 kcal/mol

reactant: CCl.O=[N+]([O-])O
product: CO[N+]([O-])(O)Cl
reaction energy: 35.1 ± 0.4 kcal/mol

---

reactant: CN=C=C=C(F)C(C)=O
product: C=[N+]=C=C/C(F)=C(\C)[O-]
reaction energy: 9.7 ± 0.6 kcal/mol

reactant: CN=C=C=C(F)C(C)=O
product: C=[N+]=C=C/C(F)=C(/C)[O-]
reaction energy: 8.4 ± 0.6 kcal/mol

reactant: CN=C=C=C(F)C(C)=O
product: CC(=O)/C(F)=C(\C)C#N
reaction energy: -42.4 ± 0.6 kcal/mol

reactant: CN=C=C=C(F)C(C)=O
product: C=NC#CC(F)C(C)=O
reaction energy: 3.4 ± 0.6 kcal/mol

reactant: CN=C=C=C(F)C(C)=O
product: C=C(O)C(F)=C=C=NC
reaction energy: 8.4 ± 0.6 kcal/mol

reactant: CN=C=C=C(F)C(C)=O
product: CN=C=C1CC(=O)C1F
reaction energy: -1.0 ± 0.6 kcal/mol

reactant: CN=C=C=C(F)C(C)=O
product: CN=C=C(C)C(F)=C=O
reaction energy: 6.9 ± 0.6 kcal/mol

---

reactant: CN1CNPC1.C[C@@H]1O[C@@H]1F
product: CCC(O)F.CN1C=PNC1
reaction energy: -24.0 ± 0.8 kcal/mol

reactant: CN1CNPC1.C[C@@H]1O[C@@H]1F
product: CC(CF)OP1CN(C)CN1
reaction energy: -50.3 ± 0.8 kcal/mol

reactant: CN1CNPC1.C[C@@H]1O[C@@H]1F
product: CC1OC(F)[PH]12CN(C)CN2
reaction energy: -2.2 ± 0.8 kcal/mol

---

reactant: BO.ClCC1CC1
product: OB[C@@H]1C[C@H]1CCl.[H][H]
reaction energy: -1.8 ± 0.5 kcal/mol

reactant: BO.ClCC1CC1
product: CC1CC1.OBCl
reaction energy: -37.2 ± 0.5 kcal/mol

reactant: BO.ClCC1CC1
product: OBC(Cl)C1CC1.[H][H]
reaction energy: 2.7 ± 0.5 kcal/mol

reactant: BO.ClCC1CC1
product: [OH2+][BH2-][C@@H]1C[C@@H]1CCl
reaction energy: 18.5 ± 0.5 kcal/mol

reactant: BO.ClCC1CC1
product: CCC(BO)CCl
reaction energy: -39.0 ± 0.5 kcal/mol

---

reactant: CCC1(C(=O)P)CN1
product: CCC1(C(O)=P)CN1
reaction energy: 5.2 ± 0.6 kcal/mol

reactant: CCC1(C(=O)P)CN1
product: C=N/C(CC)=C(\O)P
reaction energy: -2.3 ± 0.6 kcal/mol

reactant: CCC1(C(=O)P)CN1
product: CCC(C=N)C(=O)P
reaction energy: -11.2 ± 0.6 kcal/mol

reactant: CCC1(C(=O)P)CN1
product: CC[C@@]12CN1[C@@]2(O)P
reaction energy: 25.5 ± 0.6 kcal/mol

reactant: CCC1(C(=O)P)CN1
product: CC[C@@]1([C@@H]2OP2)CN1
reaction energy: 8.1 ± 0.6 kcal/mol

reactant: CCC1(C(=O)P)CN1
product: CC/C(=N/C)C(=O)P
reaction energy: -4.3 ± 0.6 kcal/mol

reactant: CCC1(C(=O)P)CN1
product: CCC1=NC1.P.[C-]#[O+]
reaction energy: 33.5 ± 0.6 kcal/mol

---

reactant: C=C(C)C(C)(C=O)C(F)(Br)Br
product: C/C(=C\O)C(F)(Br)Br.C=C=C
reaction energy: 42.7 ± 0.8 kcal/mol

reactant: C=C(C)C(C)(C=O)C(F)(Br)Br
product: C=C(C)C(C)C(F)(Br)Br.[C-]#[O+]
reaction energy: -4.0 ± 0.8 kcal/mol

reactant: C=C(C)C(C)(C=O)C(F)(Br)Br
product: C=C(C)C(=C)C(F)(Br)Br.C=O
reaction energy: 27.8 ± 0.8 kcal/mol

reactant: C=C(C)C(C)(C=O)C(F)(Br)Br
product: C=C1COCC1(C)C(F)(Br)Br
reaction energy: -1.6 ± 0.8 kcal/mol

---

reactant: FC(F)CCl
product: FCC(F)Cl
reaction energy: 7.2 ± 0.3 kcal/mol

reactant: FC(F)CCl
product: F.F/C=C\Cl
reaction energy: 22.6 ± 0.3 kcal/mol

reactant: FC(F)CCl
product: F.F/C=C/Cl
reaction energy: 23.4 ± 0.3 kcal/mol

reactant: FC(F)CCl
product: C=C(F)F.Cl
reaction energy: 20.6 ± 0.3 kcal/mol

reactant: FC(F)CCl
product: CC(F)(F)Cl
reaction energy: -5.2 ± 0.3 kcal/mol